Calculated relative energies of isomers, kcal/mol (electronic energies, gas phase; best shapes found; ±0.6 kcal/mol)

| isomer | energy |
|---|---|
| CC(=O)CC(F)B(O)O | 0.0 |
| O=CCCC(F)B(O)O | 5.3 |
| OC/C=C\C(F)B(O)O | 16.7 |
| OC/C=C/C(F)B(O)O | 19.9 |
| OB(O)[C@@H](F)C[C@@H]1CO1 | 27.2 |

---

| isomer | energy |
|---|---|
| C=C(C)C(=O)C(S)N(C)C | 0.0 |
| CC(C)=C(C=S)ON(C)C | 42.3 |
| C=C(C)/C(=C\S)ON(C)C | 44.9 |
| CC1=C(ON(C)C)C(S)C1 | 48.4 |